[1,3] shift of a group: 4 computed examples (gas phase, no zero-point energy; closed-shell steps only)

reaction energy, barrier in kcal/mol
- BC1=C[C@@H](Br)[C@H]2CN12 → BC1=N[C@@H]2C[C@H]1[C@H]2Br: 7.1 ± 0.6, 49.7 ± 2.1
- C=CCNC(C(=O)O)[N+](=O)[O-] → C=CCN/C=[N+](\[O-])OC(=O)O: 12.3 ± 0.8, 61.5 ± 0.8
- C=C([SiH3])C#N → C=C=C=N[SiH3]: 26.9 ± 0.3, 66.4 ± 0.4
- C=C(NOC)SCC → CCCC(=S)NOC: -15.1 ± 0.6, 68.9 ± 2.1